Calculated relative energies of isomers, kcal/mol (electronic energies, gas phase; best shapes found; machine-learned potential, ±0.6 kcal/mol)

isomer,energy
CC[C@H](N)[C@@H](C)OC(=S)CP,0.0
C[C@@H](O)[C@@H](N)[C@@H](C)C(=S)CP,5.8
C[C@@H]1[C@H](N)[C@@H](C)OS[C@@H]1CP,8.7

---

isomer,energy
CCC(F)CCC=O,0.0
CCC(F)C/C=C\O,7.3
CCC(F)CC[C]O,52.6

---

isomer,energy
C1C[C@@H]2CCN[C@H]2C1,0.0
CCNC1C=CCC1,5.7
CC/C=C\C=N\CC,11.5
CCN1[C@@H]2CCC[C@@H]21,11.9
C=CC/C=C/NCC,19.8
CCN[C@@]12CC[C@@H]1C2,32.4
CC[NH2+]C1[C-]=CCC1,73.4

---

isomer,energy
C=C(C)C(=C=O)C(=S)COC,0.0
C=C(C)/C=C1/OC(=S)C1OC,11.7
C=C(C)C#COC(=S)COC,41.3

---

isomer,energy
NC=C=C(Cl)[SiH2]O,0.0
N[C@@H]1/C(=C/Cl)[Si@@H]1O,10.4
NC(C#CCl)[SiH2]O,13.7
[NH2+]=C/C(=C\Cl)[SiH2][O-],23.2

---

isomer,energy
C=C1/C(=N\N)C(N)C1(C)C,0.0
CC1=C(N=N)C(N)C1(C)C,4.3
CC(=C=NN)C(C)(C)C=N,7.7
C=C1[C-]([NH+]=N)C(N)C1(C)C,19.7

---

isomer,energy
C[C@@H]1C(=O)[C@H](C)[C@H](CO)P1N,0.0
C[C@H](CC=O)C(=O)[C@@H](C)PN,7.9
C[C@H](/C=C\O)C(=O)[C@@H](C)PN,17.4

---

isomer,energy
COC(C)(O)C(=O)C=S,0.0
CO[C@@]1(C)O[C@]1(O)C=S,14.7
C=C(OC)O/C(O)=C\S,15.6

---

isomer,energy
CCCC/C(C)=C\N,0.0
C/C=C/C(C)(C)CN,2.4
CC/C(C)=C(\C)CN,4.1
CC[C@@H]1C[C@@]1(C)CN,9.9

---

isomer,energy
CC1(C)OCSSCC1Cl,0.0
CC1(C)O[C@@H](SS)[C@@]1(C)Cl,8.6
C=C(Cl)C(C)(C)OCSS,16.8
C=C(Cl)C(C)(C)OC[SH]=S,37.6